Isomers, calculated energies in kcal/mol (gas phase, no zero-point energy; best shapes found; from a machine-learned potential, ±0.6 kcal/mol)

isomer,energy
FC1=CC(PBr)CC1,0.0
F[C@@]1(Br)CC[C@@H]2P[C@@H]21,13.1
FC1(Br)C=C(P)CC1,14.4
F[C@@]1(Br)CC=C[C@@H]1P,18.9
CC[C@@](F)(Br)[C@@H]1C=P1,38.5

isomer,energy
CN/C(NCS)=C(/O)C=O,0.0
C/N=C(NCS)/C(O)=C\O,3.5
CN1SCN/C1=C(\O)CO,13.8
C/N=C([NH2+]C[S-])/C(O)=C\O,32.5

isomer,energy
CN1CCOC1(C)ON,0.0
CN1CCOCC1ON,11.4
C=C(ON)N(C)CCO,17.8

isomer,energy
C=C(C)C(=S)CC(=N)CC,0.0
C=C=C(CC(=N)CC)SC,17.4
C=C=C(C/C(N)=C\C)SC,21.4